Computed reactions and their energies (gas phase, no zero-point energy; products apart; ±2 kJ/mol)

{
 "reactant": "NNN1ONC1=O",
 "reactions_kj_mol": [
  {
   "product": "N/N=N/C(=O)NO",
   "reaction_energy": -206
  },
  {
   "product": "N/N=N/C1(O)NO1",
   "reaction_energy": -115
  },
  {
   "product": "N=C=O.NNN=O",
   "reaction_energy": -190,
   "type": "retro-[2+2] cycloaddition"
  },
  {
   "product": "N=N.OC1=NON1",
   "reaction_energy": 81
  },
  {
   "product": "NNN1ON=C1O",
   "reaction_energy": 49,
   "type": "[1,3] hydrogen shift"
  }
 ]
}